Calculated reactions, lowest barriers found (gas phase, no zero-point energy; products apart; closed-shell steps only)

N[C@@H]1[C@H]2[C@@H]1[C@H]2[C@H]1CO1
- O[C@@H]1CN[C@@H]2[C@H]3[C@@H]2[C@H]31: energy change -30.0 ± 0.6 kcal/mol; barrier 54.7 ± 0.6 kcal/mol

NC[C@@H]1[C@@H]2C[C@H]12
- C=C/C=C/CN: energy change -29.2 ± 0.4 kcal/mol; barrier 43.0 ± 0.4 kcal/mol
- C1=CCC1.C=N: energy change 5.6 ± 0.4 kcal/mol; barrier 56.2 ± 0.5 kcal/mol
- C=C[C@H]1C[C@H]1N: energy change -20.9 ± 0.4 kcal/mol; barrier 74.9 ± 2.0 kcal/mol
- N[C@H]1C[C@H]2C[C@H]21: energy change -15.7 ± 0.4 kcal/mol; barrier 83.8 ± 0.4 kcal/mol

CC#C[C@H]1[C@H]2[C@@H]1[C@H]2[C@H]1CO1
- CC#C[C@H]1C=C([C@H]2CO2)C1: energy change -18.5 ± 0.4 kcal/mol; barrier 64.1 ± 0.4 kcal/mol